Calculated reactions, lowest barriers found (electronic energies, gas phase; products apart; closed-shell steps only; from a machine-learned potential, ±0.03 eV)

reaction, barrier, reaction energy (eV)
CN/C=C1\CNC(C)(N)C1 -> CN/C=C(\CN)CC(C)=N | 2.48 | 0.23
CN/C=C1\CNC(C)(N)C1 -> CN/C=C1\CN=C(C)C1.N | 2.49 | 0.31